Calculated start, saddle point and product (gas phase, no zero-point energy; ±0.8 kcal/mol)

CC1(C)CC1=C=C=CSCN → C#C/C=C1\CC1(C)C.NC=S

24
reactant, positions in Å
C 2.09 0.06 -1.65
C 1.38 -1.01 -0.87
C 0.44 -1.88 -1.67
C 2.14 -1.67 0.29
C 1.03 -0.72 0.53
C 0.28 -0.06 1.37
C -0.46 0.58 2.17
C -1.30 1.26 2.93
S -2.56 2.33 2.36
C -2.34 2.18 0.58
N -2.86 0.93 0.06
H 2.76 0.64 -1.01
H 2.69 -0.38 -2.45
H 1.37 0.75 -2.10
H -0.02 -2.64 -1.04
H 0.98 -2.38 -2.48
H -0.35 -1.27 -2.12
H 1.95 -2.72 0.48
H 3.14 -1.33 0.49
H -1.25 1.19 4.01
H -2.91 3.01 0.16
H -1.28 2.35 0.38
H -2.96 0.99 -0.95
H -2.22 0.17 0.26

24
transition state, 36.9 kcal/mol above the reactant
C 1.95 0.66 -1.77
C 1.26 -0.49 -1.09
C 0.33 -1.30 -1.97
C 2.05 -1.25 -0.01
C 0.93 -0.36 0.33
C 0.13 0.16 1.24
C -0.07 0.17 2.60
C -1.01 0.74 3.30
S -2.27 1.90 2.39
C -2.20 1.38 0.77
N -3.02 0.33 0.35
H 2.60 1.19 -1.08
H 2.54 0.31 -2.62
H 1.21 1.38 -2.15
H -0.12 -2.12 -1.41
H 0.87 -1.72 -2.82
H -0.47 -0.67 -2.36
H 1.90 -2.31 0.08
H 3.05 -0.90 0.22
H -1.23 0.76 4.35
H -2.02 2.15 0.02
H -0.79 0.86 0.81
H -2.76 -0.07 -0.54
H -3.14 -0.39 1.06

24
product, -5.0 kcal/mol relative to the reactant
C 2.18 1.25 -0.96
C 1.25 0.07 -0.77
C 0.35 -0.22 -1.95
C 1.79 -1.14 0.02
C 0.78 -0.23 0.57
C 0.03 0.10 1.62
C 0.01 -0.67 2.83
C -0.01 -1.31 3.85
S -2.28 2.36 -0.57
C -3.20 1.00 -0.57
N -2.82 -0.21 -0.17
H 2.76 1.44 -0.06
H 2.86 1.07 -1.78
H 1.60 2.15 -1.18
H -0.26 -1.10 -1.76
H 0.94 -0.40 -2.84
H -0.32 0.62 -2.13
H 1.48 -2.12 -0.30
H 2.79 -1.08 0.42
H -0.02 -1.87 4.75
H -4.23 1.03 -0.92
H -0.59 0.99 1.58
H -3.46 -0.98 -0.17
H -1.89 -0.35 0.20

Bond lengths, start to saddle to product (Å; atoms in order): C8–S9 1.75, 1.94, 6.18; C10–H22 1.09, 1.50, 3.38; C6–H22 3.04, 1.24, 1.08